Calculated reactions, lowest barriers found (gas phase, no zero-point energy; relative to separate molecules; products apart, ions in contact; closed-shell steps only; machine-learned potential)

From CC#CSCC.CC1=CC1C

| product | reaction energy (kJ/mol) | barrier (kJ/mol) | kind |
|---|---|---|---|
| C=C=C(SCC)[C@H]1[C@H](C)[C@@H]1C | -198 ± 3 | 105 ± 3 | addition |

From C=C(N)SCC(=O)Cl

| product | reaction energy (kJ/mol) | barrier (kJ/mol) | kind |
|---|---|---|---|
| C=C1NC(=O)CS1.Cl | -36 ± 2 | 83 ± 2 | loss of hydrogen chloride |
| C=C1NC(O)(Cl)CS1 | -10 ± 2 | 160 ± 2 |  |
| N=C1CC(O)(Cl)CS1 | -42 ± 2 | 177 ± 2 |  |
| C=C(Cl)OCC(N)=S | 40 ± 2 | 178 ± 3 | [3,3] sigmatropic shift |
| C=C(N)SC=C=O.Cl | 115 ± 2 | 199 ± 2 | loss of hydrogen chloride |
| NC(=S)CCC(=O)Cl | -84 ± 2 | 283 ± 9 | [1,3] shift of a group |
| N=C1COC(Cl)CS1 | 18 ± 2 | 303 ± 2 |  |

From SSC1=NNCC=N1

| product | reaction energy (kJ/mol) | barrier (kJ/mol) | kind |
|---|---|---|---|
| C=C/N=C(\N=N)SS | 86 ± 2 | 202 ± 3 | ring opening |
| SSC1=NCCN=N1 | 30 ± 2 | 203 ± 3 | [1,5] hydrogen shift |
| SSC1=NC=CNN1 | 14 ± 2 | 217 ± 2 | [1,5] hydrogen shift |
| S=C1N=CC[NH+]=N1.[SH-] | 182 ± 3 | 251 ± 9 | dissociation |